Loss of acetaldehyde, calculated (gas phase, no zero-point energy; products apart; closed-shell steps only; from a machine-learned potential)

reaction energy, barrier in kJ/mol
CC(=O)Cc1ncccc1C(F)F → C=c1ncccc1=C(F)F.CC=O: +242 ± 4, 348 ± 4
CC(=O)Oc1cccnc1O → CC=O.O=C1C=CC=NC1=O: +235 ± 3, 328 ± 9
CCC#C[C@@H](B(C)N)[C@H](C)O → CC=O.CCC#CCB(C)N: +60 ± 3, 357 ± 3
C=CC(=O)C(=O)CC(C)O → C=CC(=O)C(C)=O.CC=O: +57 ± 2, 374 ± 2
CC(=O)C(C)(CS)C(C)C → C=C(CS)C(C)C.CC=O: +117 ± 3, 358 ± 3
CC(=O)Oc1ncccc1C → C=C1C=CC=NC1=O.CC=O: +217 ± 3, 304 ± 3